Isomers, calculated energies in kcal/mol (electronic energies, gas phase; best shapes found; machine-learned potential, ±0.6 kcal/mol)

| isomer | energy |
|---|---|
| N#C[CH-]c1ccco1 | 0.0 |
| N#CC=C=C/C=C\[O-] | 17.1 |
| [CH-]=C=C/C(O)=C\C#N | 22.3 |
| N#C[C-]=C=C/C=C\O | 28.0 |
| N#CCc1cc[c-]o1 | 29.9 |
| N#CCc1[c-]cco1 | 31.6 |
| N=C=[C-]c1ccco1 | 33.5 |
| N#C/C=C1/C[C-]=CO1 | 35.0 |
| [C-]1=NC1c1ccco1 | 46.8 |